Easiest computed reactions found for CSCCl, by partner (electronic energies, gas phase; reactants and products apart; closed-shell steps only; from a machine-learned potential)

- silane → CSC.[SiH3]Cl (barrier 1.92 ± 0.02 eV, reaction energy -1.60 ± 0.02 eV)
- hydroxylamine → CS.NOCCl (barrier 3.37 ± 0.02 eV, reaction energy 0.17 ± 0.02 eV)
- formic acid → CSC(Cl)C(O)O (barrier 3.29 ± 0.02 eV, reaction energy -0.07 ± 0.02 eV)
- cyclopentadiene → CS[C@@H](Cl)[C@@H]1C=CCC1 (barrier 2.04 ± 0.09 eV, reaction energy -0.94 ± 0.03 eV)
- N,N-dimethylvinylamine → CS[C@@H](Cl)[C@@H](C)N(C)C (barrier 2.03 ± 0.03 eV, reaction energy -0.83 ± 0.03 eV)
- hydrogen bromide → CSCBr.Cl (barrier 1.46 ± 0.02 eV, reaction energy -0.12 ± 0.02 eV)
- phosphaethene → CSCCPCl (barrier 1.73 ± 0.02 eV, reaction energy -1.92 ± 0.02 eV)
- ethanol → CCOC.SCCl (barrier 3.22 ± 0.02 eV, reaction energy 0.43 ± 0.02 eV)
- acetic acid → CSC(Cl)C(C)(O)O (barrier 3.20 ± 0.02 eV, reaction energy 0.06 ± 0.02 eV)